Calculated relative energies of isomers, eV (gas phase, electronic energies; best shapes found)

isomer,energy
C=C[C@]1(C)[SiH2]NC[C@H]1C,0.00
CC1=NC[C@@H](C)[C@@]1(C)[SiH3],0.39 ± 0.03
C=C1NC[C@@H](C)[C@@]1(C)[SiH3],0.71 ± 0.03
C=C(C)C(C)([SiH3])C(C)=N,1.05 ± 0.03
C=NC(=C)C(C)([SiH3])CC,1.51 ± 0.03
C=CCN/C(C)=C(\C)[SiH3],1.51 ± 0.03
CC1=[NH+][CH-][C@@H](C)[C@@]1(C)[SiH3],2.13 ± 0.03

---

isomer,energy
O/N=C(/CC(F)F)c1ccncc1,0.00
O=N/C(CC(F)F)=C1/C=CN=CC1,1.61 ± 0.10
O=[N+]=C(CC(F)F)C1C=C[N-]C=C1,2.52 ± 0.10